Loss of ethane: 6 computed examples (gas phase, electronic energies; closed-shell steps only; from a machine-learned potential, ±0.6 kcal/mol)

barrier in kcal/mol
CC/C(N)=C(/C)NC → CC.CNC(C)=C=N: 111.3
CCC(C)(O)CNCO → CC.CC(=O)CNCO: 82.1
CC/C(N)=C(/C)NC → C/N=C(\C)[C]N.CC: 87.2
C=C([C@H](O)CC)[C@@H](O)CN → C=C(C=O)C(O)CN.CC: 95.2
CCC(C)/C(Br)=C(/C)N → C/C=C(\Br)C(C)=N.CC: 66.1
CC[C@@]1(C)CCS[C@@]1(Cl)Br → CC.CC1=CCSC1(Cl)Br: 113.0